Loss of bromide: 4 computed examples (gas phase, no zero-point energy; products in contact; closed-shell steps only; ±0.6 kcal/mol)

(reaction energy; kcal/mol)
CCC(Br)(CC)C(N)N → CCC1(CC)[NH2+]C1N.[Br-]: +27.6
CN1C=C(F)C1(N)Br → C[NH+]1C=C(F)C1=N.[Br-]: +21.6
CCC(Cl)(Br)/C=N/C → C/C=C(Cl)/C=[NH+]/C.[Br-]: +3.9
C[C@H](N)[C@@H](Br)N(O)CF → C/C(N)=C/[NH+](O)CF.[Br-]: +1.5